Calculated reactions, lowest barriers found (gas phase, no zero-point energy; reactants and products apart; closed-shell steps only)

product, barrier, reaction energy (kcal/mol)

C=C(N)[C@H]1[C@@H]2COC[C@H]1C2
CC(=N)[C@H]1[C@@H]2COC[C@H]1C2	64.0 ± 0.7	-4.4 ± 0.7  ([1,3] hydrogen shift)
[CH-]=C([NH3+])[C@H]1[C@@H]2COC[C@H]1C2	74.7 ± 0.7	+69.7 ± 0.7  ([1,3] hydrogen shift)

---

CCC(=O)OC(C)Cl
CC=O.CCC(=O)Cl	40.5 ± 0.6	+19.1 ± 0.6  (loss of acetaldehyde)
C=COC(=O)CC.Cl	48.0 ± 0.6	+20.6 ± 0.6  (loss of hydrogen chloride)
C=CCl.CCC(=O)O	55.7 ± 0.6	+18.5 ± 0.6
CC(O)Cl.CC=C=O	75.7 ± 0.6	+37.8 ± 0.6
CCC(C)=O.O=CCl	91.3 ± 0.6	+20.9 ± 0.6

---

CCC1=C(C)CCC1O
CCC1=C(C)CC=C1.O	63.8 ± 0.4	+10.1 ± 0.4  (loss of water)
CCC1=CCC=C1C.O	64.1 ± 0.4	+9.0 ± 0.4  (loss of water)
CC[C@@]12O[C@@H]1CC[C@H]2C	70.8 ± 0.4	+9.7 ± 0.4
CC/C=C(/C)CCC=O	75.7 ± 2.1	+11.3 ± 0.4
C[C@@H]1CC[C@@H](O)C12CC2	88.1 ± 2.0	+13.6 ± 0.4

---

N#CCCF.O=C1CNSC1
N=C(CCF)OC1=CNSC1	34.5 ± 0.8	+0.6 ± 0.8  (addition)
OC1(N=C=CCF)CNSC1	41.6 ± 0.8	+10.3 ± 0.8  (addition)
N=C(CCF)N1CC(=O)CS1	48.2 ± 0.8	-13.3 ± 0.8  (addition)

---

C=C(C=N)C(C)(O)CC
C=C=CN.CCC(C)=O	46.5 ± 0.7	+30.9 ± 0.6
C.C=C(C=N)C(=O)CC	86.7 ± 0.6	+9.9 ± 0.6  (loss of methane)
C=CC=N.CCC(C)=O	90.0 ± 0.6	+12.6 ± 0.6
C=C(C=N)C(C)=O.CC	94.0 ± 0.6	+12.8 ± 0.6  (loss of ethane)
C[C@@]1(O)CCC[C@@H]1C=N	99.8 ± 0.6	-13.9 ± 0.6

---

CC1(C)C=C1C(=O)F
C=C(C)C=C=C(O)F	40.6 ± 0.6	+4.3 ± 0.6
CC(C)(F)C=C=C=O	48.7 ± 0.6	-4.8 ± 0.6

---

O=c1nc[nH]n(C#CO)c1=O
N=CN1C(=O)C(=O)N=C=C1O	45.0 ± 0.8	-8.7 ± 0.8  ([3,3] sigmatropic shift)
N#C[C]O.O=C1N=CNC1=O	53.5 ± 0.9	-1.6 ± 0.8
O=C1C([O-])=NCN=[N+]1C#CO	57.8 ± 0.8	+49.3 ± 0.8  ([1,2] hydrogen shift)
N/C=N\C(=O)C(=O)N=C=C=O	65.5 ± 0.8	-23.4 ± 0.8

---

OC1=CCC[SiH2]C1
O=C1CCC[SiH2]C1	56.1 ± 0.5	-12.5 ± 0.5  ([1,3] hydrogen shift)
C=C(O)C1CC[SiH2]1	57.3 ± 0.5	+20.4 ± 0.5  ([1,3] shift of a group)
C=C(O)/C=C\C[SiH3]	74.6 ± 0.5	+23.8 ± 0.5
C[SiH2]CCC=C=O	87.4 ± 0.5	+12.1 ± 0.5

---

CC1=CO[C@@H]1C1=C(C)[C@H](N)O1
CC1=COC1C(=O)/C(C)=C/N	9.4 ± 0.8	-24.9 ± 0.8  (ring opening)
CC1=C(/C=C(\C)C=O)OC1N	25.2 ± 0.8	-30.9 ± 0.8  (ring opening)

---

C=C(Cl)C(C)F.CCc1c[nH]nn1
CCC1=NN2C[C@@](Cl)([C@@H](C)F)[C@H]1N2	37.5 ± 0.9	+7.5 ± 0.9  ([4+2] cycloaddition)
CCC1=NNN[C@@H]1/C=C(/Cl)[C@H](C)F	68.2 ± 0.9	+13.5 ± 0.9  (addition)

---

CB1CC1N.PSCS
CB(CCN)C(S)SP	17.1 ± 0.6	-47.8 ± 0.6

---

C1=CCON=C1
C=C/C=C\N=O	32.6 ± 0.4	+18.5 ± 0.4  (ring opening)
C1=CNOC=C1	48.9 ± 0.4	+9.3 ± 0.4  ([1,5] hydrogen shift)
C1=NO[C@@H]2C[C@H]12	61.0 ± 0.4	+5.5 ± 0.4
[C]1C=CCON1	75.7 ± 0.4	+34.7 ± 0.4  ([1,2] hydrogen shift)
N=C1C=CCO1	85.8 ± 0.4	-42.2 ± 0.4